Easiest reactions found, calculated (electronic energies, gas phase; relative to separate molecules; from a machine-learned potential, ±0.6 kcal/mol)

reactant: C#CCN=C.CC(S)Br
product: C=NCC(=C)SC(C)Br
barrier: 49.4 kcal/mol
reaction energy: -38.4 kcal/mol

reactant: C#CCN=C.CC(S)Br
product: C=NC/C=C/SC(C)Br
barrier: 54.8 kcal/mol
reaction energy: -37.1 kcal/mol